[R]CC(=O)SC with hydrogen bromide: calculated barriers for 18 substituents R (gas phase, electronic energies; reactants and products apart; lowest routes found; from a machine-learned potential, ±0.6 kcal/mol)

R = oxiranyl: Br.CSC(=O)CC1CO1 → CS.O=C(Br)CC1CO1

| R | barrier relative to R = H (kcal/mol) | reaction energy (kcal/mol) |
|---|---|---|
| acetamido | -4 | 7 |
| 4-methylphenyl | -1 | 6 |
| hydroxy | -1 | 7 |
| cyclopropyl | -1 | 6 |
| oxiranyl | 0 | 7 |
| 4-fluorophenyl | 0 | 7 |
| chloro | 0 | 8 |
| trimethylsilyl | 0 | 6 |
| dimethylphosphino | 0 | 6 |
| H | 0 | 6 |
| vinyl | 1 | 6 |
| dihydroxyboryl | 1 | 5 |
| trifluoromethyl | 1 | 8 |
| 4-cyanophenyl | 1 | 7 |
| fluoro | 2 | 8 |
| dimethylamino | 2 | 6 |
| propynyl | 2 | 7 |
| cyano | 4 | 9 |
(R = H: 22 kcal/mol)